Loss of ethylene, calculated (electronic energies, gas phase; products apart; closed-shell steps only; ±2 kJ/mol)

reaction energy in kJ/mol
- C=CC(C)([SiH3])/C=C(/C)Br → C=C.C=C([SiH3])/C=C(/C)Br: 92
- CCN1CC(=S)OC1=O → C=C.OC1=NCC(=S)O1: 165
- C=C[C@@H](OCC)[C@H](C)CO → C=C.CCO/C=C(\C)CO: 95
- O=C=NOP1CC1 → C=C.N#COP=O: -156
- CCN(C)C1C=NCCO1 → C=C.CNC1C=NCCO1: 90
- CCC(C)(F)C(=O)Cl → C/C(F)=C(/O)Cl.C=C: 200
- C[Si](C)(C)CCOC(F)(F)F → C=C.C[Si](C)(C)OC(F)(F)F: -42
- C/C=C(/N)NCC → C=C.CCC(=N)N: 44
- CC[C@@H](C)C(=C=O)[C@@H](C)CC → C/C=C(\C=O)C(C)CC.C=C: 100
- C=C=C(CC)OCN → C=C.CC#COCN: 143